Easiest reactions found, calculated (electronic energies, gas phase; reactants and products apart)

Start: C1=C2NOC2=CS1.NCO/C=C/O
1. NCO[C@@H](C=O)[C@]12CSC=C1NO2; barrier 27 ± 1 kcal/mol, reaction energy -26 ± 1 kcal/mol  (addition)

Start: C[C@@H](Cl)[C@H]1NOO1
1. C[C@@H](Cl)[C@H]([O-])[NH+]=O; barrier 11 ± 2 kcal/mol, reaction energy -31 ± 1 kcal/mol  (ring opening)
2. CC(Cl)C=O.N=O; barrier 12 ± 2 kcal/mol, reaction energy -40 ± 1 kcal/mol  (retro-[2+2] cycloaddition)